Calculated start, saddle point and product (electronic energies, gas phase; ±0.6 kcal/mol)

CC1OCOCCN1C → CC=O.CN1CCOC1 (loss of acetaldehyde)

Reactant (Å):
C -0.426 0.479 2.431
C -0.531 0.548 0.923
O -1.529 -0.431 0.573
C -1.534 -0.867 -0.758
O -1.359 0.146 -1.711
C -0.007 0.302 -2.114
C 0.818 1.004 -1.044
N 0.735 0.406 0.274
C 1.436 -0.857 0.457
H -1.407 0.621 2.876
H -0.049 -0.494 2.743
H 0.250 1.252 2.788
H -0.915 1.525 0.622
H -0.762 -1.630 -0.912
H -2.519 -1.299 -0.915
H -0.019 0.895 -3.027
H 0.415 -0.679 -2.352
H 1.865 1.032 -1.356
H 0.476 2.036 -0.961
H 1.723 -1.287 -0.503
H 0.797 -1.586 0.955
H 2.342 -0.731 1.052

Transition state (Å), 61 kcal/mol above it:
C -0.196 0.654 2.432
C -0.817 0.375 1.068
O -1.676 -0.644 1.058
C -1.308 -0.847 -1.068
O -1.127 0.069 -2.048
C 0.221 0.424 -2.253
C 0.715 0.966 -0.899
N 0.217 0.009 0.042
C 1.117 -1.062 0.411
H -0.985 0.978 3.108
H 0.244 -0.254 2.843
H 0.564 1.438 2.384
H -1.226 1.327 0.672
H -0.715 -1.754 -1.116
H -2.364 -0.976 -0.909
H 0.250 1.164 -3.047
H 0.803 -0.454 -2.543
H 1.802 1.061 -0.885
H 0.264 1.939 -0.710
H 1.516 -1.537 -0.486
H 0.546 -1.794 0.978
H 1.955 -0.698 1.011

Product (Å), at 6 kcal/mol:
C -0.912 1.235 2.350
C -1.753 0.402 1.432
O -2.087 -0.736 1.667
C -0.478 -1.035 -1.203
O -0.758 -0.078 -2.199
C 0.333 0.847 -2.232
C 1.303 0.348 -1.169
N 0.401 -0.356 -0.270
C 1.065 -1.264 0.642
H -1.534 2.021 2.781
H -0.496 0.623 3.146
H -0.118 1.715 1.779
H -2.095 0.903 0.511
H 0.026 -1.911 -1.650
H -1.403 -1.348 -0.722
H -0.050 1.839 -1.996
H 0.774 0.861 -3.228
H 2.044 -0.338 -1.608
H 1.830 1.150 -0.654
H 1.652 -2.028 0.111
H 0.321 -1.760 1.265
H 1.737 -0.703 1.289

Changing bonds at start, saddle and product (Å; atoms numbered as listed): C2-N8 1.43, 1.50, 2.85; O3-C4 1.40, 2.17, 3.30; C4-N8 2.80, 2.07, 1.45